Easiest reactions found, calculated (gas phase, no zero-point energy; products apart; closed-shell steps only)

FC[C@@H]1C[C@@H]2CCC[C@H]1C2

| product | reaction energy (kcal/mol) | barrier (kcal/mol) | kind |
|---|---|---|---|
| C=C1C[C@@H]2CCC[C@H]1C2.F | 9.8 ± 0.7 | 66.8 ± 0.7 | loss of hydrogen fluoride |
| C[C@@H]1CCC[C@H](/C=C/F)C1 | 11.6 ± 0.7 | 94.6 ± 2.1 |  |


CC1(C)OC(=O)C1=C=O

| product | reaction energy (kcal/mol) | barrier (kcal/mol) | kind |
|---|---|---|---|
| CC(C)=C=C=O.O=C=O | 0.2 ± 0.4 | 37.4 ± 0.4 | retro-[2+2] cycloaddition |
| CC(C)=O.O=C=C=C=O | 10.3 ± 0.4 | 44.6 ± 0.4 | retro-[2+2] cycloaddition |
| C=C(C)OC(=O)C#CO | 38.9 ± 0.4 | 68.2 ± 0.4 |  |